Easiest reactions found, calculated (electronic energies, gas phase; products apart; closed-shell steps only)

C/C(ON(C)O)=C1/CCNO1
1. C/C(O)=C1/CCNO1.CN=O; barrier 75.1 ± 0.8 kcal/mol; ΔE -3.9 ± 0.8 kcal/mol

CP(C)CC(=O)SCCN
1. C=CN.CP(C)CC(O)=S; barrier 56.5 ± 0.7 kcal/mol; ΔE +23.7 ± 0.7 kcal/mol
2. C=CSC(=O)CP(C)C.N; barrier 63.1 ± 0.7 kcal/mol; ΔE +16.4 ± 0.7 kcal/mol
3. CP(C)C=C=O.NCCS; barrier 68.5 ± 0.7 kcal/mol; ΔE +30.8 ± 0.7 kcal/mol
4. CP(C)/C=C(\O)SCCN; barrier 69.2 ± 0.7 kcal/mol; ΔE +14.6 ± 0.7 kcal/mol
5. CP(C)C(=O)CSCCN; barrier 83.9 ± 0.7 kcal/mol; ΔE +12.9 ± 0.7 kcal/mol
6. CP(C)C.O=C1NCCS1; barrier 99.1 ± 0.7 kcal/mol; ΔE -2.7 ± 0.7 kcal/mol

C=CC(C)(CF)N(O)CCl
1. C/C=C(/C)CF.O/N=C/Cl; barrier 54.0 ± 0.8 kcal/mol; ΔE +9.3 ± 0.7 kcal/mol
2. C=CC(C)(CF)/N=C/Cl.O; barrier 60.3 ± 0.7 kcal/mol; ΔE -25.2 ± 0.7 kcal/mol
3. C=C/C(C)=N/CCl.OCF; barrier 83.8 ± 2.1 kcal/mol; ΔE -16.9 ± 0.7 kcal/mol
4. C=CC(C)(CF)[NH+]([O-])CCl; barrier 100.2 ± 2.1 kcal/mol; ΔE +21.1 ± 0.7 kcal/mol